Isomers, calculated energies in kcal/mol (gas phase, electronic energies; best shapes found; from a machine-learned potential)

C=C[SiH](C)N=C=O  0
C=C[SiH](C)OC#N  21 ± 1
C[Si@@H]1C[C@H]1N=C=O  50 ± 1
C/[SiH]=C/C=N\C=O  66 ± 1
C=[Si](C)/C=N\C=O  71 ± 1
C=[SiH]C/C=N/C=O  74 ± 1

---

CN(C)C(=N)C(O)OC=N  0
CN(C)C(=N)C1OCNO1  36 ± 1
CN(C)/C(N)=C/OCN=O  66 ± 1

---

C=C(Br)C1=CCC1=C  0
C=C=C(C=C)C(=C)Br  9 ± 1
C=C(Br)C1=C(C)C=C1  29 ± 1
C=C1CC2CC(Br)=C12  31 ± 1
BrC1=C2[C@@H]3C[C@]23CC1  41 ± 1

---

C=C(N)CS  0
CC(N)C=S  4 ± 1
N[C@@H]1C[C@@H]1S  15 ± 1
[NH3+][C@@H]1[CH-][C@@H]1S  77 ± 1

---

C/C([O-])=C/C(=O)Cc1cccs1  0
CC(=O)C/C([O-])=C/c1cccs1  5 ± 1
C=C([O-])CC(=O)Cc1cccs1  21 ± 1
CC(=O)[C@@H]1C(=O)C[C-]2SC=C[C@H]21  50 ± 1
CC(=O)[C@@H]1C(=O)CC2=C[CH-][C@@H]1S2  53 ± 1

---

C/C(Cl)=C(\S)CN  0
CC(Cl)C(=S)CN  0
C[C@@H](Cl)[C@]1(S)CN1  11 ± 1

---

C=C1CCC2(CCC2)C1=O  0
C=C(C=O)CC=C1CCC1  23 ± 1
C1CC2(C1)CCC1=C2OC1  48 ± 1

---

COC(F)(C=O)C=S  0
O[C@@H]1CO[C@]1(F)C=S  2 ± 1
[OH+]=CCO/C(F)=C/[S-]  44 ± 2

---

CC(=N)B(O)C#N  0
C[C]NB(O)C#N  23 ± 1
CC1=N[B-]1(O)C#[NH+]  51 ± 1
C=C1N[B-]1(O)C#[NH+]  61 ± 1

---

CNC1=CC(O)C(=S)C1  0
CN/C(=C/C=O)CC=S  6 ± 1
CN[C@@H]1CC(=S)[C@H]2O[C@H]21  18 ± 1
CN[C@@]12CC(=S)[C@@H](C1)O2  18 ± 1
C/N=C1/C[C@@]2(S)[C@H](O)[C@@H]12  32 ± 1
C/N=C1\C[C@@]2(S)[C@H](O)[C@@H]12  32 ± 1